Calculated barriers for different R in [R]CO[N+](=O)[O-] with phosphine (substitution at oxygen) (gas phase, electronic energies; relative to separate molecules; lowest routes found)

R = chloro: O=[N+]([O-])OCCl.P → O=N[O-].[PH3+]OCCl

barrier, kJ/mol
O=[N+]([O-])OCOC(F)(F)F.P → FC(F)(F)OCO[PH3+].O=N[O-]: 107 ± 9
O=[N+]([O-])OCCl.P → O=N[O-].[PH3+]OCCl: 107 ± 9
COCO[N+](=O)[O-].P → COCO[PH3+].O=N[O-]: 119 ± 2
O=[N+]([O-])OCO.P → O=N[O-].OCO[PH3+]: 127 ± 2
CO[N+](=O)[O-].P → CO[PH3+].O=N[O-]: 132 ± 2